Lowest calculated barriers found (gas phase, no zero-point energy; relative to separate molecules; ±0.8 kcal/mol)

Start: C=CC(S)CS.CC1C=C1[C]N

| product | barrier (kcal/mol) | reaction energy (kcal/mol) |
|---|---|---|
| C[C@@H]1C=C1[C@@]1(N)C[C@H]1[C@@H](S)CS | 9 | -46 |
| C[C@@H]1C=C1[C]NCC[C@@H](S)CS | 70 | -20 |


Start: C/C=C1\C[C@@H]2[C@H]1[C@]2(C)N

| product | barrier (kcal/mol) | reaction energy (kcal/mol) |
|---|---|---|
| CCC1=CC(C(C)=N)C1 | 40 | -13 |